Isomers by computed energy, kcal/mol (gas phase, no zero-point energy; best shapes found; machine-learned potential)

| isomer | energy |
|---|---|
| ClCC/N=C1\CN=CO1 | 0 |
| ClCCC1=NOC=NC1 | 29 ± 1 |
| [C-]#[N+]C/C(CCCl)=N\O | 46 ± 1 |
| ClCCC1=CN=C[OH+][N-]1 | 85 ± 1 |

| isomer | energy |
|---|---|
| C1CC(C2=NCCO2)C1 | 0 |
| C/C=N\C(=O)C1CCC1 | 2 ± 1 |
| C1CC(=C2NCCO2)C1 | 17 ± 1 |
| OCCN=C=C1CCC1 | 34 ± 1 |

| isomer | energy |
|---|---|
| CC1=CN(C)C(S)C1 | 0 |
| CN1C[C@]2(C)C[C@H]1S2 | 8 ± 1 |
| C[C@H]1C=[N+](C)[C@H]([S-])C1 | 14 ± 1 |
| CC1=C[NH+](C)C([S-])C1 | 18 ± 1 |

| isomer | energy |
|---|---|
| CB1CCCCS1 | 0 |
| C=CCCB(C)S | 20 ± 1 |
| C=CCCSBC | 30 ± 1 |
| C[BH-]1CCCC=[S+]1 | 42 ± 1 |
| CBCCCC=S | 50 ± 1 |

| isomer | energy |
|---|---|
| C=C(C)C(O)CC=O | 0 |
| C=C1COCCC1O | 1 ± 1 |
| C=C(C=O)COCC | 7 ± 1 |
| C[C@]12COCC[C@H]1O2 | 8 ± 1 |
| C=CCOCCC=O | 14 ± 1 |

| isomer | energy |
|---|---|
| NOCC1=NCCC1 | 0 |
| NOCC1=CCCN1 | 8 ± 1 |
| C1CNC2(C1)CON2 | 12 ± 1 |

| isomer | energy |
|---|---|
| C=C(NC)C(C)F | 0 |
| C/N=C(/C)C(C)F | 0 |
| C/C=C(/CF)NC | 6 ± 1 |
| CN[C@]1(F)C[C@@H]1C | 10 ± 1 |

| isomer | energy |
|---|---|
| COCC1(CCl)C=CC=[O+]1 | 0 |
| C[C@H]1C=[O+][C@@]2(CCl)CO[C@@H]12 | 7 ± 1 |
| C/[O+]=C/C1(CCl)C=CCO1 | 13 ± 1 |
| C=[O+]CC1(CCl)C=CCO1 | 18 ± 1 |

| isomer | energy |
|---|---|
| CC1=C(Cl)OCCC1=O | 0 |
| C=CC(=O)C(C)C(=O)Cl | 2 ± 1 |
| CC1=C(Cl)OCC=C1O | 15 ± 1 |
| C[C@]12C(=O)C[C@H]1O[C@H]2Cl | 30 ± 1 |
| C=COC(Cl)C(C)=C=O | 32 ± 1 |

| isomer | energy |
|---|---|
| OC(CF)COC/C(Cl)=N\S | 0 |
| OC(CF)COC/C(Cl)=[NH+]\[S-] | 7 ± 1 |
| O[C@H](CF)COC[C@H](Cl)N=S | 18 ± 2 |